Computed reactions and their energies (gas phase, no zero-point energy; reactants and products apart; closed-shell steps only)

CN(C)C(O)F.COC(C)=S

| product | reaction energy (kJ/mol) |
|---|---|
| CO[C@@](C)(S)O[C@H](F)N(C)C | -5 ± 3 |
| C.COC(=S)OC(F)N(C)C | 0 ± 3 |
| COC(C)(C)SN(C)C(O)F | -23 ± 3 |
| C.COC(=S)C(O)(F)N(C)C | 12 ± 3 |


C=C1CCCN1Cl

| product | reaction energy (kJ/mol) |
|---|---|
| ClCC1=NCCC1 | -127 ± 2 |
| C=C1CCC=N1.Cl | -60 ± 2 |
| C=CC/C(C)=N/Cl | 12 ± 2 |
| C=CN(Cl)C(=C)C | 72 ± 2 |


CC(=C(O)O)N(C)N

| product | reaction energy (kJ/mol) |
|---|---|
| C/N=C(\C)C(=O)O.N | -148 ± 2 |
| CC(=C=O)N(C)N.O | 86 ± 2 |


B.COC(=O)C[Si](C)(C)Cl

| product | reaction energy (kJ/mol) |
|---|---|
| BC[Si](C)(Cl)CC(=O)OC.[H][H] | -6 ± 3 |


COCC(CC(C)=O)OC

| product | reaction energy (kJ/mol) |
|---|---|
| C=C(O)CC(COC)OC | 40 ± 2 |
| COCC(/C=C(/C)O)OC | 31 ± 2 |
| CO.CO/C=C/CC(C)=O | 58 ± 2 |
| C=C(CC(C)=O)OC.CO | 44 ± 2 |
| COC[C@@H]1C[C@@](C)(O)CO1 | -29 ± 2 |
| C=O.COC(C)CC(C)=O | 32 ± 2 |
| CO.COC/C=C\C(C)=O | 71 ± 2 |
| C=C=O.COCC(C)OC | 118 ± 2 |


C[Si](C)(Cl)Cc1ccco1.O

| product | reaction energy (kJ/mol) |
|---|---|
| C[Si](C)(O)Cl.Cc1ccco1 | -103 ± 3 |
| C[Si](C)(Cl)CC1(O)CC=CO1 | -6 ± 3 |
| C[Si](C)(Cl)CC1(O)C=CCO1 | 5 ± 3 |
| C[Si](C)(Cl)C[C@@H]1OC=C[C@H]1O | 26 ± 3 |


C#[N+][O-].C[Si](C)(Cl)COc1ccccc1

| product | reaction energy (kJ/mol) |
|---|---|
| C[Si](C)(Cl)COC1=CC=C[C@@H]2C=NO[C@H]12 | -61 ± 5 |


N/C(C=O)=C/S.SC1N=CCS1

| product | reaction energy (kJ/mol) |
|---|---|
| O=C/C(=C\[S-])[NH2+][C@@H]1CS[C@H](S)N1 | -2 ± 4 |